Calculated reactions and barriers (gas phase, electronic energies)

F/[C:1](Br)=C1\[NH:2][O:3]1>>F[C:1]1(Br)C(=[O:3])[NH:2]1
broken N2–O3; formed C1–N2
ΔE -54.0 ± 0.4 kcal/mol   barrier 11.3 ± 2.1 kcal/mol

F/[C:1](Br)=[C:2]1/O[NH:3]1>>F[C@@:1]1(Br)[C@@H:2]2O[N:3]12
broken N3–H4; formed C1–N3, C2–H4
ΔE 5.5 ± 0.4 kcal/mol   barrier 67.2 ± 0.4 kcal/mol